Easiest reactions found, calculated (gas phase, electronic energies; reactants and products apart; machine-learned potential, ±0.5 kcal/mol)

reaction, barrier, reaction energy (kcal/mol)
BO.N=CF>>OBNCF  16  -53
BO.N=CF>>C=N.OBF  32  -44
BO.N=CF>>BOC(N)F  39  -16
BO.N=CF>>OB/N=C\F.[H][H]  41  -15
BO.N=CF>>BOC=N.F  47  -1